Isomers by computed energy, kcal/mol (electronic energies, gas phase; best shapes found; ±0.6 kcal/mol)

C/C=C/C(=N)C(N)(F)CC < C=C/C=C(/N)C(N)(F)CC < CC[C@H]1N[C@@](F)(CC)C1=N < C/C=C/[C@]1(N)N[C@@]1(F)CC
0, 1, 11, 19

---

CC(=N)C(C)(Cl)C(C)=O < CC1=N[C@](C)(O)[C@@]1(C)Cl < C=C1N[C@](C)(O)[C@]1(C)Cl
0, 11, 15

---

C/C=C(/N)C(N)=O < C=CC(=N)C(N)O < C/C=C(\N)OC=N < C=CC(N)(O)C=N < C=C[C@]1(N)O[C@H]1N < C=C=C(N)C(N)O
0, 23, 24, 26, 38, 41

---

CC1(C)OCCCC1=S < CC1(C)OCCC=C1S < CC(C)=C(S)CCC=O < C=CCC(=S)C(C)(C)O ≈ C=C(C)C(=S)CCCO < C=C(C)OCCCC=S < C=CCOC(C)(C)C=S
0, 1, 4, 11, 11, 19, 26

---

C[C@H](CO)[C@]1(N)NNCO1 < CC(CO)C(=N)NNCO < C/C(CO)=C(/N)NNCO
0, 5, 15

---

CC[C@]1(Cl)CO[C@](C)(N)C1 < CCC(C)(Cl)COC(C)=N < CCC(Cl)(CO)CC(C)=N
0, 4, 7

---

C/C=C(\O)C(=O)Cl < CC1=C(O)C1(O)Cl < C/C([C]O)=C(/O)Cl
0, 47, 51

---

CC/N=C\C=C(\C)C#N ≈ C=C1C(=N)N2CCC1C2 < C[C@H]1C(=N)[C@@H]2N=CC[C@H]12 < C[C@]1(C=N)[C@H]2CC=N[C@H]21 < CC(=C=N)C1C=NCC1 < C[C@]1([C@H]2C=NCC2)C=N1
0, 0, 2, 9, 10, 26

---

N#CC1(O)CCNO1 < N#CC(=O)CCNO < N#C/C(O)=C/CNO
0, 6, 9

---

C=C(C)[C@](O)(F)[C@H](C)O < C/C(CO)=C(\F)C(C)O < C[C@H](CO)[C@]1(F)O[C@H]1C < C[C@H](O)[C@@H](F)[C@@]1(C)CO1
0, 12, 14, 20